Calculated reactions (gas phase, electronic energies; ±0.7 kcal/mol)

CC([C:3](O)(CF)[CH2:2]N=[CH2:1])=[CH2:4] → C/C(=[C:3](/O)CF)[CH2:4][CH2:1]N=[CH2:2] ([3,3] sigmatropic shift): broken C2–C3; formed C1–C4; Ea = 30 kcal/mol

CC([C:3](O)(CF)[CH2:2]N=[CH2:1])=[CH2:4] → C/C(=[C:3](\O)CF)[CH2:4][CH2:1]N=[CH2:2] ([3,3] sigmatropic shift): broken C2–C3; formed C1–C4; Ea = 30 kcal/mol

C=C(C)C(CF)(C[N:2]=[CH2:1])[OH:3] → C=C(C)C1(CF)C[NH:2][CH2:1][O:3]1 (rearrangement): broken O3–H4; formed C1–O3, N2–H4; Ea = 48 kcal/mol

C=C(C)[C:3](CF)([CH2:2]N=[CH2:1])[OH:4] → C=C(C)[C:3](CF)=[O:4].N([CH3:1])=[CH2:2] (fragmentation): broken C2–C3, O4–H5; formed C1–H5; Ea = 50 kcal/mol

C=C(C)[C:3](O)([CH2:2]N=[CH2:1])[CH2:4]F → C=C(C)/[C:3](O)=[CH:4]/F.N([CH3:1])=[CH2:2] (fragmentation): broken C2–C3, C4–H5; formed C1–H5; Ea = 63 kcal/mol